Computed reactions and their energies (gas phase, no zero-point energy; products apart; closed-shell steps only; machine-learned potential, ±0.4 kcal/mol)

**CC[C@@H]1C=C(C)[C@@H](C)O1**
  C=C/C(C)=C\C(O)CC   energy change 11.7 kcal/mol
  C.CCc1cc(C)co1   energy change 2.3 kcal/mol  (loss of methane)
  CC.Cc1ccoc1C   energy change 4.5 kcal/mol  (loss of ethane)
  C/C=C(/C)CC(=O)CC   energy change -2.5 kcal/mol
  CC[C@H]1O[C@@]2(C)[C@@H]1[C@H]2C   energy change 29.8 kcal/mol
  CCC1=C[C-](C)C(C)[OH+]1   energy change 74.2 kcal/mol  ([1,2] hydrogen shift)

**CC(=O)C1=CC1[N+](=O)[O-]**
  CC(=O)C1(ON=O)C=C1   energy change 2.1 kcal/mol  ([2,3] sigmatropic shift)
  CC(=O)C1=CC1ON=O   energy change 3.7 kcal/mol  ([2,3] sigmatropic shift)